Lowest calculated barriers found (gas phase, electronic energies; reactants and products apart; closed-shell steps only)

reaction, reaction energy, barrier (kcal/mol)
CCP1CCC1(C)O>>CCPCCC(C)=O,-7.9 ± 0.6,52.5 ± 2.1
CCP1CCC1(C)O>>C=C1CCP1CC.O,16.1 ± 0.6,72.6 ± 0.6
CCP1CCC1(C)O>>CCP(O)C1(C)CC1,-10.2 ± 0.6,72.8 ± 0.6
CCP1CCC1(C)O>>C.CCP1CCC1=O,7.7 ± 0.6,86.9 ± 0.6
CC(=O)C1C=NCC(C)=C1>>CC1=CN=C[C@H]2[C@@H]1[C@@]2(C)O,12.7 ± 0.7,40.1 ± 0.7
CC(=O)C1C=NCC(C)=C1>>CC(=O)C1=CN2CC2(C)C1,12.9 ± 0.7,56.6 ± 0.7
CC(=O)C1C=NCC(C)=C1>>CC(=O)[C@H]1[C@H]2N=C[C@@H](C)[C@H]21,12.2 ± 0.7,64.2 ± 0.7
CC(=O)C1C=NCC(C)=C1>>C=C1O[C@]2(C)CN=C[C@H]1C2,2.5 ± 0.7,70.1 ± 2.1
CC(=O)C1C=NCC(C)=C1>>C=C1CN[C@@H]2[C@H](C(C)=O)[C@H]12,20.0 ± 0.7,79.7 ± 0.7
CCC(CC)=NO>>CCC(CC)=[NH+][O-],10.2 ± 0.5,54.8 ± 0.5
CCC(CC)=NO>>C/C=C(\CC)NO,15.0 ± 0.5,67.4 ± 0.5
CCC(CC)=NO>>CC.CCC#[N+][O-],32.3 ± 0.5,78.7 ± 0.5
CCC(CC)=NO>>C.C=C(CC)N=O,34.7 ± 0.5,80.0 ± 0.5
CCP(N)CO.O=C(F)N1NN1>>CCP(N)COC(=O)F.N1NN1,-8.2 ± 0.9,31.9 ± 0.8
CCP(N)CO.O=C(F)N1NN1>>CCP(CO)NC(=O)F.N1NN1,-13.6 ± 0.8,34.8 ± 0.9